Addition: 10 computed examples (gas phase, no zero-point energy; relative to separate molecules; from a machine-learned potential)

barrier, reaction energy in kcal/mol
NN.O=CCC1CO1 → NN[C@@H](O)C[C@@H]1CO1: 29.4 ± 0.6, -17.9 ± 0.6
O=CCc1ccco1.O=CO → O=CCC1=CCC(OC=O)O1: 37.3 ± 0.4, -2.5 ± 0.5
C=CO.CC(=O)[Si](C)(C)C → C=C(OCCO)[Si](C)(C)C: 46.6 ± 0.7, -7.7 ± 0.7
BO.CC(=O)S → CC(S)OBO: 17.8 ± 0.4, -44.0 ± 0.4
C=CCC(C)=O.Nc1ccccc1 → CC(=O)CCCC1C=CC=CC1=N: 46.1 ± 0.9, 2.5 ± 0.9
CC(=O)C(N)=O.CN → CNC(C)(O)C(N)=O: 22.0 ± 0.6, -15.6 ± 0.6
C=P.CC=O → CPC(C)=O: 46.3 ± 0.5, -32.5 ± 0.3
BO.C=CCC=O → O=CCCCBO: 11.8 ± 0.5, -34.0 ± 0.5
CC(=O)[N+](=O)[O-].S → CC(O)(S)[N+](=O)[O-]: 39.3 ± 0.5, -11.8 ± 0.5
C1=CCC=C1.CC(=O)CO → C/C(=C/O)OC1C=CCC1: 35.0 ± 0.5, -1.0 ± 0.4